Calculated start, saddle point and product (gas phase, electronic energies; ±0.6 kcal/mol)

CN/C(C)=N/SSC → C/N=C(\C)NSSC ([1,3] hydrogen shift)

18
reactant, positions in Å
C 2.10 1.94 -0.37
N 1.09 1.57 0.60
C -0.06 0.91 0.28
C -0.55 1.06 -1.13
N -0.62 0.25 1.24
S -2.13 -0.50 0.97
S -1.81 -2.00 -0.36
C -1.12 -3.31 0.68
H 2.52 1.07 -0.88
H 2.90 2.45 0.16
H 1.71 2.62 -1.11
H 1.41 1.35 1.53
H -0.33 2.05 -1.51
H -1.62 0.88 -1.16
H -0.07 0.32 -1.77
H -1.83 -3.57 1.46
H -0.96 -4.17 0.02
H -0.18 -2.99 1.11

18
transition state, 38.2 kcal/mol above the reactant
C -2.72 -0.99 -0.53
N -1.34 -0.61 -0.70
C -0.34 -0.85 0.11
C -0.35 -1.24 1.54
N 0.76 -0.64 -0.66
S 2.28 -0.36 -0.02
S 2.29 1.52 0.78
C 2.67 2.56 -0.65
H -3.36 -0.11 -0.59
H -3.01 -1.67 -1.33
H -2.89 -1.48 0.42
H -0.28 -0.37 -1.49
H 0.47 -1.92 1.75
H -0.20 -0.35 2.14
H -1.30 -1.70 1.82
H 2.78 3.58 -0.28
H 3.60 2.23 -1.10
H 1.86 2.53 -1.37

18
product, -0.8 kcal/mol relative to the reactant
C -2.74 -0.86 -0.26
N -1.41 -0.67 -0.79
C -0.38 -0.93 -0.10
C -0.27 -1.40 1.32
N 0.85 -0.76 -0.77
S 2.27 -0.34 0.01
S 2.04 1.54 0.78
C 2.42 2.61 -0.62
H -3.27 0.10 -0.29
H -3.29 -1.54 -0.91
H -2.80 -1.24 0.76
H 0.71 -0.35 -1.68
H 0.52 -2.14 1.40
H -0.01 -0.57 1.98
H -1.20 -1.84 1.66
H 2.49 3.62 -0.23
H 3.37 2.33 -1.06
H 1.62 2.57 -1.36

Changing bonds at start, saddle and product (Å; atoms numbered as listed): N2–H12 1.01, 1.34, 2.32; N5–H12 2.33, 1.36, 1.01